Ring closure (ring of 5), calculated barrier and reaction energy (gas phase, electronic energies; ±0.6 kcal/mol)

(barrier, reaction energy; kcal/mol)
- CNCC(=O)N=C(C)C → C[NH+]1CC([O-])=NC1(C)C: 17, 14
- NCC(=S)C1=C(F)C1 → FC12CC1=C([S-])C[NH2+]2: 26, 17
- N#CC(=O)N=C1C=C1 → N#CC1=NC2=CC2O1: 32, 27
- C=C(C)N(C#CC)C=S → CC1=[C-][N+](C=S)=C(C)C1: 47, 21